Calculated reaction energies (gas phase, electronic energies; relative to separate molecules; from a machine-learned potential, ±0.8 kcal/mol)

**C=CCC1CO1.S=CC(S)SS**
1. SS[C@H](S)CSC/C=C/[C@@H]1CO1; reaction energy -23.7 kcal/mol  (addition)
2. S=C[C@H](S)SSCCC[C@H]1CO1; reaction energy -24.6 kcal/mol  (addition)